Addition, calculated (gas phase, no zero-point energy; relative to separate molecules; closed-shell steps only; from a machine-learned potential, ±4 kJ/mol)

(reaction energy; kJ/mol)
- CC1=C2PC12.N[C@@H]1C[C@H]1C=O → C[C@]1([C@H](O)[C@@H]2C[C@H]2N)C2=P[C@H]21: -78
- CC(=C=O)CF.CC(=S)SSN → CC(S)(CC(=C=O)CF)SSN: -71
- C1=NCCOC1.ClC1=NSCC1 → Cl[C@@H]1CCSN1[C@@H]1COCC=N1: -45
- CO/C(F)=C/O.Cn1onc(N)c1=N → COC(F)(CO)n1on(C)c(=N)c1=N: -58
- C=C1CSC1N.CC(=N)CPN → C=C1CS[C@@H]1N[C@@](C)(N)CPN: -62
- C=C(N)N(C)C.CC1C(=S)N1C → C[C@@H]1[C@H](SCC(=N)N(C)C)N1C: -112